Computed reactions and barriers (electronic energies, gas phase; products apart; ±0.6 kcal/mol)

reactant: B[C@@H]([C@@H](C)F)[N:1](O)[CH2:2][OH:3]
product: B[C@@H]([C@@H](C)F)[NH:1]O.[CH2:2]=[O:3]
bonds: broken N1–C2, O3–H4; formed N1–H4
barrier: 43.3 kcal/mol
reaction energy: +19.4 kcal/mol

reactant: C[C@@H](F)[C@H:2]([BH2:1])[N:3](C[OH:5])[OH:4]
product: CC(F)[C:2]1=[N:3]C[OH+:5][BH2-:1]1.[OH2:4]
bonds: broken C2–H6, N3–O4; formed B1–O5, O4–H6
barrier: 46.2 kcal/mol
reaction energy: -43.0 kcal/mol